Computed reactions and their energies (electronic energies, gas phase; reactants and products apart; from a machine-learned potential, ±0.03 eV)

From NCON=C=O.OC1NC=C1Cl
→ NCO/N=C(/O)[C@]1(Cl)C=N[C@@H]1O: ΔE = -1.15 eV
→ NCO/N=C(\O)C1NC(O)=C1Cl: ΔE = -1.24 eV
→ O=C=NOCN[C@H]1N[C@@H](O)[C@@H]1Cl: ΔE = -1.28 eV

From CNC(=S)CS.NOC/C=C/S
→ CNC(S)(CS)NOC/C=C/S: ΔE = 0.05 eV

From CC1=CCC1C.SC1=CCCS1
→ CC1=C(C)[C@H]([C@@]2(S)CCCS2)C1: ΔE = -1.20 eV
→ C[C@H]1[C@H](C)C[C@@H]1SC1=CCCS1: ΔE = -1.22 eV

From C=CC(Br)=C=CCF
→ C/C=C(/Br)C#CCF: ΔE = 0.01 eV
→ Br.C=CC#C/C=C\F: ΔE = 0.68 eV
→ CC1C(Br)=C1/C=C/F: ΔE = 0.65 eV
→ C=C/C(Br)=C/C=C/F: ΔE = -0.79 eV
→ C=C/C(Br)=C\C=C\F: ΔE = -0.72 eV
→ C=C=C=C(Br)C=C.F: ΔE = 0.72 eV